Calculated reactions (gas phase, no zero-point energy; machine-learned potential, ±0.5 kcal/mol)

reactant: OB(C[N:2]=[CH2:1])[OH:3]
product: OB1C[NH:2][CH2:1][O:3]1
bonds: broken O3-H4; formed C1-O3, N2-H4
barrier: 37.0 kcal/mol

reactant: C=[N:1][CH2:2][B:3](O)O
product: C=[N+:1]([CH2-:2])[B:3](O)O
bonds: broken C2-B3; formed N1-B3
barrier: 37.5 kcal/mol

reactant: O[B:4]([CH2:3][N:2]=[CH2:1])[OH:5]
product: O[B:4]([N+:2]([CH3:1])=[CH2:3])[O-:5]
bonds: broken C3-B4, O5-H6; formed C1-H6, N2-B4
barrier: 53.6 kcal/mol

reactant: O[B:3](C[N:2]=[CH2:1])[OH:4]
product: O[B:3]1C[N:2]1[CH2:1][OH:4]
bonds: broken B3-O4; formed C1-O4, N2-B3
barrier: 67.0 kcal/mol

reactant: OB(CN=[CH2:1])[OH:2]
product: OB1CN=[CH:1][O:2]1.[H:3][H:4]
bonds: broken C1-H3, O2-H4; formed C1-O2, H3-H4
barrier: 87.0 kcal/mol